Computed reactions and their energies (electronic energies, gas phase; products apart; from a machine-learned potential, ±0.03 eV)

From C=CC(=C)OC1C=CNC=N1

| product | reaction energy (eV) | kind |
|---|---|---|
| C=CC(=O)CC1C=CN=CN1 | -0.66 | [3,3] sigmatropic shift |
| C=CC(=O)CC1N=CC=CN1 | -0.56 | [3,3] sigmatropic shift |
| C1=C[C@@H]2OC3=CC[C@H](N1)N2C3 | 1.25 |  |
| C1=CN=CNC=1.C=CC(C)=O | 1.88 |  |
| C=C=C1CN2CNC=CC2O1 | 0.93 |  |
| C#C.C=CC(=C)O/C=N\C=N | 2.64 | retro-[4+2] cycloaddition |